Easiest reactions found, calculated (gas phase, no zero-point energy; reactants and products apart)

{
  "reactant": "C/C=C(/S)CN.CC#CCSN",
  "reactions_kj_mol": [
    {
      "product": "CC(=C=CSN)[C@@H](C)[C@@H](S)CN",
      "barrier": 151,
      "reaction_energy": -95,
      "error": 4,
      "type": "addition"
    }
  ]
}

---

{
  "reactant": "CNC(C)N1CCS1",
  "reactions_kj_mol": [
    {
      "product": "C=NC(C)NC.C=S",
      "barrier": 173,
      "reaction_energy": 66,
      "error": 9,
      "type": "retro-[2+2] cycloaddition"
    },
    {
      "product": "C/C=N/C.C1CSN1",
      "barrier": 251,
      "reaction_energy": 76,
      "error": 2
    },
    {
      "product": "C.C/N=C/N1CCS1",
      "barrier": 368,
      "reaction_energy": 41,
      "error": 3,
      "type": "loss of methane"
    }
  ]
}